[4+2] cycloaddition, calculated reaction energy (gas phase, no zero-point energy; relative to the pair in contact; ±0.9 kcal/mol)

reaction energy in kcal/mol
FC(F)(F)c1ccc(CCCl)cc1.O=[N+]=O>>O=[N+]1O[C@@]2(C(F)(F)F)C=C[C@]1(CCCl)C=C2  5.3
CC#[O+].Cc1ccc(C(C)Cl)cc1>>CC1=C[C@H]2[O+]=C(C)[C@@H]1C=C2[C@@H](C)Cl  10.9
C=[NH2+].CC(Cl)Cc1ccccc1>>C[C@H](Cl)CC1=C[C@@H]2C=C[C@H]1C[NH2+]2  10.0
C=[NH2+].CC(Cl)Cc1ccccc1>>C[C@H](Cl)C[C@@]12C=C[C@@H](C=C1)C[NH2+]2  9.6
CC#[O+].N#Cc1ccc(CCCl)cc1>>CC1=[O+][C@H]2C=C(CCCl)[C@@H]1C=C2C#N  17.6
C=[NH2+].CC(Cl)c1ccccc1>>C[C@H](Cl)[C@@]12C=C[C@@H](C=C1)[NH2+]C2  13.2